Calculated reactions, lowest barriers found (electronic energies, gas phase; reactants and products apart; closed-shell steps only)

Start: C/C(C=N)=C/F.N/C=C/C#CS
  C/C(=C/F)C(N)C(=C=S)/C=C/N   Ea = 0 ± 1 kcal/mol   energy change -28 ± 1 kcal/mol  (addition)
  C/C(=C\[NH-])C(F)C(S)=C=CC=[NH2+]   Ea = 25 ± 2 kcal/mol   energy change 17 ± 2 kcal/mol  (addition)
  C/C(=C/F)C(N)N/C=C/C#CS   Ea = 39 ± 1 kcal/mol   energy change -14 ± 1 kcal/mol  (addition)

Start: C=C(ON)C(O)F
  C=C(C=O)ON.F   Ea = 44 ± 1 kcal/mol   energy change 9 ± 1 kcal/mol  (loss of hydrogen fluoride)
  NO[C@]1(F)C[C@@H]1O   Ea = 59 ± 1 kcal/mol   energy change 14 ± 1 kcal/mol

Start: CP1O[C@H](CN)[C@]1(C)N
  C/C(N)=C/CN.CP=O   Ea = 40 ± 1 kcal/mol   energy change 10 ± 1 kcal/mol  (retro-[2+2] cycloaddition)
  C=P[C@@](C)(N)[C@H](O)CN   Ea = 62 ± 1 kcal/mol   energy change 18 ± 1 kcal/mol
  CC(=N)P(C)OCCN   Ea = 96 ± 1 kcal/mol   energy change 0 ± 1 kcal/mol

Start: C=C(C)C(Br)c1ccccc1
  C=C(C)/C(Br)=C1/C=CC=CC1   Ea = 90 ± 1 kcal/mol   energy change 29 ± 1 kcal/mol  (hydrogen shift)

Start: NC(=O)C(F)c1ccccc1
  N=C(O)C(F)c1ccccc1   Ea = 51 ± 1 kcal/mol   energy change 12 ± 1 kcal/mol  ([1,3] hydrogen shift)
  N/C(O)=C(\F)c1ccccc1   Ea = 68 ± 1 kcal/mol   energy change 23 ± 1 kcal/mol  ([1,3] hydrogen shift)
  F/C=C1/C=CC=CC1.N=C=O   Ea = 78 ± 1 kcal/mol   energy change 47 ± 1 kcal/mol  (loss of isocyanic acid)
  N[C@H]1O[C@@]1(F)c1ccccc1   Ea = 88 ± 2 kcal/mol   energy change 31 ± 1 kcal/mol
  FCc1ccccc1.N=C=O   Ea = 90 ± 1 kcal/mol   energy change 18 ± 1 kcal/mol  (loss of isocyanic acid)
  O=C1N[C@H]2C=CC=C[C@@H]2[C@H]1F   Ea = 95 ± 1 kcal/mol   energy change 31 ± 1 kcal/mol
  N=C1O[C@H]2C=CC=C[C@@H]2[C@@H]1F   Ea = 100 ± 1 kcal/mol   energy change 47 ± 1 kcal/mol

Start: N#C/C=C\C=O.c1ccoc1
  N#C[C@H]1[C@@H](C=O)[C@H]2C=C[C@@H]1O2   Ea = 18 ± 1 kcal/mol   energy change -11 ± 1 kcal/mol  ([4+2] cycloaddition)
  N#C/C=C\[C@H]1O[C@@H]2C=C[C@H]1O2   Ea = 22 ± 1 kcal/mol   energy change 2 ± 1 kcal/mol  ([4+2] cycloaddition)
  N#C[C@H]1C=CO[C@H]2C=CO[C@@H]12   Ea = 28 ± 1 kcal/mol   energy change -10 ± 1 kcal/mol  ([4+2] cycloaddition)
  O=C/C=C\C1=N[C@H]2C=C[C@@H]1O2   Ea = 33 ± 1 kcal/mol   energy change 13 ± 1 kcal/mol  ([4+2] cycloaddition)
  N#CC(/C=C\O)c1ccco1   Ea = 34 ± 1 kcal/mol   energy change -17 ± 1 kcal/mol  (addition)
  O=C[C@H]1C=C=N[C@@H]2C=CO[C@H]12   Ea = 39 ± 1 kcal/mol   energy change 28 ± 1 kcal/mol  ([4+2] cycloaddition)
  O=C[C@H]1C=C=N[C@H]2C=CO[C@@H]12   Ea = 42 ± 1 kcal/mol   energy change 30 ± 1 kcal/mol  ([4+2] cycloaddition)
  N#C[C@H](C=C=O)[C@H]1CC=CO1   Ea = 43 ± 1 kcal/mol   energy change -6 ± 1 kcal/mol  (addition)
  N#C[C@H](C=C=O)[C@@H]1CC=CO1   Ea = 47 ± 1 kcal/mol   energy change -6 ± 1 kcal/mol  (addition)
  O=C[C@H]1C=C=N[C@H]2OC=C[C@@H]12   Ea = 47 ± 1 kcal/mol   energy change 29 ± 1 kcal/mol  ([4+2] cycloaddition)
  N#C/C=C\C(=O)C1C=CCO1   Ea = 47 ± 1 kcal/mol   energy change -6 ± 1 kcal/mol  (addition)
  N#C[C@H](C=C=O)[C@@H]1C=COC1   Ea = 49 ± 1 kcal/mol   energy change -5 ± 1 kcal/mol  (addition)
  N#C/C(=C\C=O)C1C=CCO1   Ea = 49 ± 1 kcal/mol   energy change -6 ± 1 kcal/mol  (addition)
  N#CC=C=COC1CC=CO1   Ea = 58 ± 1 kcal/mol   energy change 19 ± 1 kcal/mol  (addition)
  N=C=CC(C=O)c1ccoc1   Ea = 63 ± 1 kcal/mol   energy change 3 ± 1 kcal/mol  (addition)